Calculated relative energies of isomers, kcal/mol (electronic energies, gas phase; best shapes found; from a machine-learned potential, ±0.5 kcal/mol)

C=C(CF)N=N  0.0
N=NC1(F)CC1  5.5
FCC1=NNC1  6.2

N=CC(CO)ON=O  0.0
O=[N+]([O-])[C@@H]1N[C@H]1CO  8.5
O=NO[C@@H]1N[C@H]1CO  11.3
[O-]/[N+](O)=C1\NC1CO  41.6

O=CC/C(S)=C/O  0.0
O=CCC(=S)CO  4.0
O/C=C1/CC(O)S1  8.9
O[C@@H]1CC(=S)[C@H]1O  13.7

CNC(N)C=O  0.0
COC(N)C=N  5.7
CO[C@@H]1N[C@H]1N  21.2
[CH2-]/[O+]=C/C(N)N  60.6